Easiest reactions found, calculated (electronic energies, gas phase; relative to separate molecules; from a machine-learned potential, ±2 kJ/mol)

Start: N#C/C=C\C=O.P

| product | barrier (kJ/mol) | reaction energy (kJ/mol) |
|---|---|---|
| N#CC(P)/C=C\O | 157 | -65 |
| N=C=CC(P)C=O | 249 | 4 |

Start: CS(=O)(=O)/C=C\C=O.P

| product | barrier (kJ/mol) | reaction energy (kJ/mol) |
|---|---|---|
| CS(=O)(=O)C(P)/C=C\O | 162 | -114 |
| CS(=O)(=O)/C=C\C(O)P | 195 | -65 |

Start: CC/C=C\C=O.P

| product | barrier (kJ/mol) | reaction energy (kJ/mol) |
|---|---|---|
| CCC(P)CC=O | 186 | -89 |
| CC/C=C\C(O)P | 188 | -39 |